Isomers by computed energy, kcal/mol (electronic energies, gas phase; best shapes found; machine-learned potential, ±0.6 kcal/mol)

isomer,energy
FC(Br)=C=C1CCC1,0
F[C]C1=C(Br)CCC1,10
FC#CC1(Br)CCC1,11
FC#CC1(CBr)CC1,12
F[C]C(Br)=C1CCC1,28